Lowest calculated barriers found (gas phase, electronic energies; products apart; closed-shell steps only; from a machine-learned potential)

Reactions of CC/C(Cl)=N/NC(C)O

| product | barrier (kcal/mol) | reaction energy (kcal/mol) |
|---|---|---|
| CCC1=NNC(C)O1.Cl | 43.5 ± 0.6 | 6.0 ± 0.6 |
| CC/C(Cl)=N/N.CC=O | 50.7 ± 0.6 | 16.0 ± 0.6 |
| CC=O.CCC(Cl)N=N | 58.6 ± 0.7 | 28.0 ± 0.6 |
| C/C=N/N=C(\Cl)CC.O | 62.4 ± 0.6 | 12.9 ± 0.6 |
| C=CN/N=C(\Cl)CC.O | 64.8 ± 0.6 | 18.2 ± 0.6 |

---

Reactions of CC1=C(C(=O)Cl)CCO1

| product | barrier (kcal/mol) | reaction energy (kcal/mol) |
|---|---|---|
| CC1(Cl)OCCC1=C=O | 37.9 ± 0.6 | 18.2 ± 0.6 |
| C=C1OCC/C1=C(/O)Cl | 38.3 ± 0.6 | 24.2 ± 0.6 |
| C=C1OCCC1=C=O.Cl | 43.8 ± 0.7 | 37.1 ± 0.6 |
| CC12OCCC1=C(Cl)O2 | 52.8 ± 0.6 | 49.9 ± 0.6 |
| C/C=C(\C(C)=O)C(=O)Cl | 62.7 ± 0.6 | 5.0 ± 0.6 |
| CC1=C(Cl)C(=O)CCO1 | 89.8 ± 0.7 | 6.8 ± 0.6 |

---

Reactions of BCCCC(C)(C)N

| product | barrier (kcal/mol) | reaction energy (kcal/mol) |
|---|---|---|
| BCCCC(=C)C.N | 73.0 ± 0.6 | 8.7 ± 0.6 |
| BCC=C.C[C-](C)[NH3+] | 92.6 ± 0.6 | 87.6 ± 0.6 |
| BCCC.C=C(C)N | 105.8 ± 2.1 | 18.9 ± 0.6 |

---

Reactions of C#C[C@@H](Br)[C@@]1(C)CO1

| product | barrier (kcal/mol) | reaction energy (kcal/mol) |
|---|---|---|
| C#C[C@@H](Br)[C@H](C)C=O | 59.0 ± 2.1 | -18.6 ± 0.6 |
| C#C/C(Br)=C(/C)CO | 59.2 ± 0.6 | -11.7 ± 0.6 |

---

Reactions of C=C1NCCN1C(C)CBr

| product | barrier (kcal/mol) | reaction energy (kcal/mol) |
|---|---|---|
| CC1=NCCN1C(C)CBr | 59.5 ± 0.7 | -10.6 ± 0.7 |
| C=C1[N-]CC[NH+]1C(C)CBr | 73.6 ± 0.7 | 39.0 ± 0.7 |
| C=C=NCCNC(C)CBr | 74.5 ± 0.7 | 23.5 ± 0.7 |
| C/C=C/Br.C=C1NCCN1 | 75.0 ± 0.7 | 23.3 ± 0.7 |
| CC1=[N+](C(C)CBr)[CH-]CN1 | 86.8 ± 0.7 | 35.8 ± 0.7 |
| C=NC(=C)N(C)C(C)CBr | 114.6 ± 0.7 | 19.9 ± 0.7 |

---

Reactions of CC1=C=C(N)CCN1

| product | barrier (kcal/mol) | reaction energy (kcal/mol) |
|---|---|---|
| CC1=CC(=N)CCN1 | 27.6 ± 0.6 | -42.8 ± 0.6 |
| C=C.CC(=N)C#CN | 53.8 ± 0.6 | 21.5 ± 0.6 |
| CC1C2=C(N)CCN21 | 67.5 ± 2.1 | 15.5 ± 0.6 |

---

Reactions of C=C1CCC(=S)C1SC

| product | barrier (kcal/mol) | reaction energy (kcal/mol) |
|---|---|---|
| C=C1C=C(S)CC1.C=S | 35.3 ± 0.6 | 25.3 ± 0.7 |
| C=S.CC1=CC(=S)CC1 | 37.0 ± 0.6 | 16.4 ± 0.6 |
| C=C1CSC(=C)C1SC | 58.3 ± 2.1 | 2.0 ± 0.6 |
| C=C1CCC(S)=C1SC | 62.5 ± 0.6 | -5.7 ± 0.6 |
| CS[C@@H]1C(=S)[C@@H]2C[C@]12C | 78.5 ± 2.1 | 23.4 ± 0.6 |

---

Reactions of CCC1CNC=C(C)C1

| product | barrier (kcal/mol) | reaction energy (kcal/mol) |
|---|---|---|
| CC[C-]1C[NH2+]C=C(C)C1 | 79.5 ± 0.6 | 76.2 ± 0.6 |
| C=C(C)CN/C=C/CC | 94.2 ± 0.7 | 21.7 ± 0.6 |
| CCC(C)/C=C(/C)C=N | 98.7 ± 2.1 | 11.0 ± 0.6 |